Lowest calculated barriers found (gas phase, no zero-point energy; reactants and products apart; closed-shell steps only; from a machine-learned potential)

product, barrier, reaction energy (eV)

Start: CO.[N-]=[N+]=CCc1ccccc1
C=N/N=C\Cc1ccccc1.O	3.20 ± 0.04	-0.65 ± 0.04
Start: C#CCCN[C@@H](C)[C@@H](N)[SiH3]
C=C=C.C=N[C@@H](C)[C@@H](N)[SiH3]	2.21 ± 0.03	0.82 ± 0.03
C#CCCN/C(C)=C\N.[SiH4]	2.65 ± 0.03	0.81 ± 0.03
C#CCCNC(C)C[SiH2]N	3.11 ± 0.03	-1.44 ± 0.03
C#CCC/N=C\C.NC[SiH3]	4.00 ± 0.03	0.87 ± 0.03
C=C=C[C@@H](C)[C@@H](N)[SiH3].C=N	4.28 ± 0.09	0.77 ± 0.03
Start: C=CC1=C(N)NC(CO)O1
C/C=C1/OC(CO)NC1=N	1.40 ± 0.03	-0.38 ± 0.03  ([1,5] hydrogen shift)
C=C[C@@]12OC[C@@H](N[C@@H]1N)O2	2.61 ± 0.03	0.00 ± 0.03
N=C(N)C1=CCC(CO)O1	2.92 ± 0.09	-0.67 ± 0.03  ([1,5] shift of a group)
C=C[C@@]12O[C@@H](CO)N1[C@@H]2N	3.24 ± 0.09	1.57 ± 0.03
Start: C=C1CC(=N)OC(C)C1
C=CCC(=C)CC(N)=O	2.29 ± 0.03	0.04 ± 0.03
C=C(CC#N)CC(C)O	2.55 ± 0.03	0.16 ± 0.03
C=C1C=C(N)OC(C)C1	2.67 ± 0.03	-0.03 ± 0.03  ([1,3] hydrogen shift)
C=C(/C=C/C)CC(N)=O	2.77 ± 0.03	-0.33 ± 0.03
C=COC(=N)CC(=C)C	2.81 ± 0.03	0.80 ± 0.03
C=C(C=C=N)CC(C)O	3.36 ± 0.03	1.13 ± 0.03
Start: S.[N-]=[N+]=Cc1ccccc1
S/N=N\Cc1ccccc1	0.95 ± 0.03	-0.18 ± 0.03  (addition)
N#N.SCc1ccccc1	1.24 ± 0.03	-2.73 ± 0.03
N=NC(S)c1ccccc1	1.29 ± 0.03	-0.39 ± 0.03  (addition)
[N-]=[N+]=CC1(S)C=CCC=C1	2.08 ± 0.03	0.91 ± 0.03  (addition)
Start: C=NC(=N)NC.[S-]/N=C/C1=C=[O+]1
C/N=C(/NC)NSN=C=C1[C]O1	1.15 ± 0.04	-0.80 ± 0.04  (addition)
Start: CNNC1=CS1.N=C1CC1C=O
CN/N=C1/S[C@@H]1[C@H](O)[C@@H]1CC1=N	0.74 ± 0.04	-2.10 ± 0.04  (addition)
CN(NC1=CS1)[C@@H](O)[C@@H]1CC1=N	1.29 ± 0.04	-0.64 ± 0.04  (addition)
Start: C[C@@H]1CNC(=S)[C@]1(C)CF
C[C@@H]1CN=C(S)[C@]1(C)CF	1.84 ± 0.03	0.53 ± 0.03  ([1,3] hydrogen shift)
C[C@H](C=N)[C@](C)(C=S)CF	3.80 ± 0.03	1.50 ± 0.03
C[C@@]12C[NH2+][C@]1([S-])[C@]2(C)CF	4.24 ± 0.03	2.83 ± 0.03
Start: C#CC=[N+]=[N-].C#[N+][O-]
[N-]=[N+]=Cc1ccno1	0.51 ± 0.03	-3.53 ± 0.03  ([3+2] cycloaddition)
[N-]=[N+]=Cc1cnoc1	0.62 ± 0.03	-3.36 ± 0.02  ([3+2] cycloaddition)
C#C/C=C\N=O.N#N	0.76 ± 0.02	-2.86 ± 0.09  (substitution at carbon)
C#C/C=[N+]1\[N-]C=NO1	0.80 ± 0.02	-0.57 ± 0.02  ([3+2] cycloaddition)
C=[N+]([O-])C=C=C=[N+]=[N-]	2.01 ± 0.03	-0.31 ± 0.03  (addition)
Start: CC(C)(C)/C=[O+]/c1ccccc1
CC(C)=C(C)[OH+]c1ccccc1	4.98 ± 0.02	0.55 ± 0.02
Start: N=C1C=NC(=S)CC1
N=C1C=NC(S)=CC1	2.55 ± 0.03	0.18 ± 0.02  ([1,3] hydrogen shift)
NC1=C=NC(=S)CC1	2.99 ± 0.03	1.79 ± 0.02  ([1,3] hydrogen shift)
N=C1C=[NH+]C([S-])=CC1	3.71 ± 0.03	0.91 ± 0.09  (hydrogen shift)
S=C1CCC2=NC2N1	3.90 ± 0.02	0.94 ± 0.02
CCC(=S)/N=C\C#N	4.50 ± 0.03	0.27 ± 0.02
Start: CO[C@@](C)(N)[C@@H](F)SCF
CC(=N)C(F)SCF.CO	2.34 ± 0.03	0.64 ± 0.03  (loss of methanol)
C/C(N)=C(\F)SCF.CO	2.49 ± 0.03	0.70 ± 0.03  (loss of methanol)
C=C(N)C(F)SCF.CO	2.70 ± 0.03	0.77 ± 0.03  (loss of methanol)
CC(=O)C(F)SCF.CN	3.05 ± 0.03	0.41 ± 0.03  (loss of methylamine)
COC(C)=N.FCSCF	3.07 ± 0.03	0.39 ± 0.03
C=C(OC)C(F)SCF.N	3.20 ± 0.03	0.87 ± 0.03  (loss of ammonia)
COC(C)=N.F[CH-][SH+]CF	3.36 ± 0.03	3.37 ± 0.03
CO[C@@](N)(SCF)[C@@H](C)F	3.76 ± 0.03	-0.10 ± 0.03
C.COC(=N)C(F)SCF	3.81 ± 0.09	0.40 ± 0.03  (loss of methane)